Calculated reactions (gas phase, no zero-point energy; relative to separate molecules; closed-shell steps only)

From CSN(C)OC(C)(S)Cl
  CSN(C)OC(C)=S.Cl   barrier 1.18 ± 0.03 eV  (loss of hydrogen chloride)
  C/N=[S+]/C.CC(=O)Cl.[SH-]   barrier 1.47 ± 0.09 eV
  C/N=[S+]/C.CC([O-])(S)Cl   barrier 1.48 ± 0.09 eV  (dissociation)
  C=NSC.CC(O)(S)Cl   barrier 1.53 ± 0.03 eV
  CC(=S)Cl.CSN(C)O   barrier 1.85 ± 0.03 eV

* * *

From CC1=CCCB1.SC1(S)CNC1
  CC1=CCC[BH-]1[S+]=C1CNC1.S   barrier 1.64 ± 0.04 eV
  C=[NH+]CC(S)(S)[BH-]1CCC=C1C   barrier 1.99 ± 0.04 eV

* * *

From CCC(O)=C=C=S
  CCC(=O)C=C=S   barrier 1.55 ± 0.02 eV  ([1,3] hydrogen shift)
  CCC(=O)C#CS   barrier 1.64 ± 0.02 eV  ([1,5] hydrogen shift)
  OC1(C#CS)CC1   barrier 3.48 ± 0.02 eV
  CC.O=C=C=C=S   barrier 3.54 ± 0.02 eV  (loss of ethane)

* * *

From C=C(Cl)C(F)=S.O=CNC(=O)F
  O=C(F)/N=C/OCC(Cl)C(F)=S   barrier 1.42 ± 0.04 eV  (addition)
  O=C/N=C(\F)OCC(Cl)C(F)=S   barrier 1.80 ± 0.04 eV  (addition)
  N=C(F)OCC(Cl)(C=O)C(F)=S   barrier 2.08 ± 0.04 eV
  C=C(Cl)C(F)(S)N(C=O)C(=O)F   barrier 2.18 ± 0.04 eV  (addition)
  C=C(Cl)C(F)(S)O/C(F)=N\C=O   barrier 2.32 ± 0.04 eV  (addition)
  CC(Cl)(O/C(F)=N\C=O)C(F)=S   barrier 2.50 ± 0.04 eV  (addition)

* * *

From COCC(C)(O)CO
  CO/C=C(\C)CO.O   barrier 3.11 ± 0.01 eV  (loss of water)
  CC(=O)CCO.CO   barrier 3.13 ± 0.01 eV  (loss of methanol)
  C=C(CO)COC.O   barrier 3.36 ± 0.01 eV  (loss of water)
  C.COCC(=O)CO   barrier 4.02 ± 0.01 eV  (loss of methane)
  CC(=O)CO.COC   barrier 4.22 ± 0.01 eV
  CCC(O)(O)COC   barrier 4.28 ± 0.01 eV

* * *

From CN1C(=O)C1P.OCC1=C(S)C1
  CNC(P)C(=O)SC1=C(CO)C1   barrier 1.07 ± 0.04 eV

* * *

From CC(O)CC(N)N
  CC(O)CC=N.N   barrier 2.34 ± 0.02 eV  (loss of ammonia)
  CC(O)/C=C\N.N   barrier 3.15 ± 0.02 eV  (loss of ammonia)
  C/C=C/C(N)N.O   barrier 3.22 ± 0.02 eV  (loss of water)
  C/C=C\C(N)N.O   barrier 3.34 ± 0.02 eV  (loss of water)
  CC(O)/C=C/N.N   barrier 3.34 ± 0.02 eV  (loss of ammonia)
  CC(=O)CC(N)N.[H][H]   barrier 4.08 ± 0.02 eV  (loss of hydrogen)
  CC(N)N.CC=O   barrier 4.15 ± 0.02 eV  (loss of acetaldehyde)
  CC(CO)C(N)N   barrier 4.82 ± 0.02 eV

* * *

From CC#C/C(=C/C(C)=C\C)CC
  C=C/C(C)=C\C(C#CC)CC   barrier 1.81 ± 0.02 eV  ([1,5] hydrogen shift)
  CC=C=C(CC)C1C/C1=C/C   barrier 3.74 ± 0.02 eV